Calculated reactions (gas phase, electronic energies; from a machine-learned potential, ±1.9 kJ/mol)

# C=C=C(CO)C(C)(C)C(=C)C

| product | barrier (kJ/mol) | kind |
|---|---|---|
| C=C(C)C(C)(C)C#CC.C=O | 182 | loss of formaldehyde |
| C#CC.C=CC(CO)=C(C)C | 281 |  |
| C=C=CC(C)(C)C(=C)C.C=O | 364 | loss of formaldehyde |